Computed reactant, transition state and product (gas phase, no zero-point energy; ±0.8 kcal/mol)

CNC/N=C/C(F)(C=S)ON → CNC/N=C/[C@@]1(F)ON[C@@H]1S

21
reactant, positions in Å
C 2.849 2.734 -0.362
N 2.001 1.592 -0.667
C 1.023 1.358 0.371
N 0.094 0.349 -0.095
C -0.139 -0.623 0.675
C -1.127 -1.694 0.271
F -0.651 -2.888 0.759
C -1.320 -1.774 -1.228
S -0.637 -2.859 -2.192
O -2.306 -1.379 0.931
N -3.333 -2.287 0.480
H 3.464 2.505 0.507
H 2.287 3.652 -0.146
H 3.513 2.923 -1.201
H 1.507 1.742 -1.536
H 1.546 1.054 1.285
H 0.427 2.253 0.603
H 0.324 -0.764 1.654
H -1.945 -0.974 -1.611
H -3.386 -2.989 1.212
H -4.170 -1.722 0.562

21
transition state, 34 kcal/mol above the reactant
C 2.505 2.958 -0.266
N 1.770 1.732 -0.530
C 0.731 1.512 0.451
N -0.035 0.345 0.051
C 0.026 -0.664 0.808
C -0.721 -1.918 0.464
F 0.090 -2.966 0.699
C -1.541 -1.971 -0.845
S -1.677 -3.495 -1.754
O -1.919 -2.042 1.257
N -2.738 -2.149 0.063
H 3.042 2.859 0.677
H 1.868 3.850 -0.202
H 3.240 3.112 -1.053
H 1.343 1.767 -1.447
H 1.205 1.381 1.431
H 0.023 2.349 0.525
H 0.608 -0.699 1.733
H -1.512 -1.038 -1.397
H -2.824 -3.284 -0.479
H -3.462 -1.429 0.085

21
product, 0 kcal/mol relative to the reactant
C 2.648 2.762 -0.530
N 1.820 1.575 -0.679
C 0.935 1.396 0.451
N -0.010 0.344 0.133
C -0.108 -0.614 0.951
C -1.098 -1.713 0.706
F -0.501 -2.891 1.062
C -1.863 -1.775 -0.611
S -1.565 -3.083 -1.774
O -2.297 -1.542 1.418
N -3.104 -1.885 0.211
H 3.319 2.629 0.318
H 2.072 3.680 -0.363
H 3.258 2.890 -1.420
H 1.251 1.649 -1.513
H 1.538 1.163 1.336
H 0.342 2.295 0.672
H 0.487 -0.702 1.863
H -1.763 -0.834 -1.148
H -1.656 -4.074 -0.878
H -3.683 -1.059 0.068

Changing bonds at start, saddle and product (Å; atoms numbered as listed): N11-H20 1.02, 1.26, 2.84; C8-N11 2.69, 1.51, 1.49; S9-H20 4.38, 1.73, 1.34